Calculated relative energies of isomers, kJ/mol (electronic energies, gas phase; best shapes found; machine-learned potential)

isomer,energy
C[C@H]1[C@H](C)C=N[C@H]1C,0
C=C1CN[C@H](C)[C@@H]1C,44 ± 2
C/C=N\C/C(C)=C\C,92 ± 2
C=CN1CC1(C)CC,141 ± 2
C=CC1(C)CN1CC,153 ± 2

---

isomer,energy
CS(=O)(=O)C(F)c1ccccc1,0
CS(=O)OC1C=CC=C/C1=C/F,167 ± 4
C=S(=O)(O)C(F)c1ccccc1,193 ± 4
C=S1(=O)OC2C=CC=CC2C1F,309 ± 4

---

isomer,energy
O=C(F)C1=C(Br)CNCC1,0
C=C(Br)C(CC=N)C(=O)F,43 ± 3
C=NCC(Br)C(=C)C(=O)F,64 ± 3
C=C/C(C(=O)F)=C(/Br)CN,66 ± 3
O/C(F)=C1/CCN2CC12Br,136 ± 3

---

isomer,energy
CC/C(N[SiH2]O)=C(/C)C(C)C,0
C[SiH2]N/C(CO)=C(\C)C(C)C,152 ± 3
C[SiH2]/N=C(\CO)C(C)C(C)C,161 ± 3

---

isomer,energy
O=NOC(F)c1ccccc1,0
O=[N+]([O-])C(F)c1ccccc1,21 ± 3
[O-]/[N+](O)=C(\F)c1ccccc1,85 ± 3
O=NOC1C=CC=C/C1=C\F,150 ± 3

---

isomer,energy
C/C=N/N[C@H](C)[C@H](F)CC,0
CCN/N=C(/C)C(F)CC,6 ± 3
CC/N=N/[C@H](C)[C@H](F)CC,6 ± 3

---

isomer,energy
N=C1C=CCC1,0
CC/C=C\C#N,5 ± 2
C[C@H]1C[C@@H]1C#N,33 ± 2
C/C=C/C=C=N,106 ± 2
CC1C=CC1=N,112 ± 2
N=C=CC1CC1,153 ± 2
CCC=C=C=N,174 ± 2
C/C=C/C1C=N1,188 ± 2

---

isomer,energy
CC(C)(CBr)C(=O)OC=O,0
C/C(CBr)=C1\OCC(O)O1,97 ± 3
COC1=C(C)[C@H](Br)[C@@H](O)O1,108 ± 3
CO/C(OC=O)=C(\C)CBr,123 ± 3

---

isomer,energy
CON=C=C(C)S,0
CC=C=[N+]([S-])OC,108 ± 2
CC#CN(S)OC,108 ± 2

---

isomer,energy
NC(=O)C(c1ccccc1)C(F)(F)F,0
N=C(O)C(c1ccccc1)C(F)(F)F,50 ± 4
O=C1N[C@H]2CC=CC=C2[C@@H]1C(F)(F)F,80 ± 4
O=C1N[C@H]2C=CC=C[C@@H]2[C@@H]1C(F)(F)F,112 ± 4